Calculated reactions and barriers (gas phase, no zero-point energy; reactants and products apart; closed-shell steps only)

reactant: CO[C:2](C)(C(C=N)=[CH2:1])[O:3][NH2:4]
product: CO/[C:2](C)=C(\C=N)[CH3:1].[O:3]=[NH:4]
bonds: broken C2-O3, N4-H5; formed C1-H5
barrier: 45.7 ± 0.7 kcal/mol
reaction energy: 27.1 ± 0.7 kcal/mol

reactant: C[C:2](ON)(C(C=N)=[CH2:1])[O:3][CH3:4]
product: C/[C:2](ON)=C(/C=N)[CH3:1].[O:3]=[CH2:4]
bonds: broken C2-O3, C4-H5; formed C1-H5
barrier: 47.6 ± 0.7 kcal/mol
reaction energy: 11.1 ± 0.7 kcal/mol

reactant: C[C:2](ON)(C(C=N)=[CH2:1])[O:3][CH3:4]
product: C/[C:2](ON)=C(\C=N)[CH3:1].[O:3]=[CH2:4]
bonds: broken C2-O3, C4-H5; formed C1-H5
barrier: 48.8 ± 0.7 kcal/mol
reaction energy: 10.8 ± 0.7 kcal/mol

reactant: CC(ON)(O[CH3:3])C(C=[NH:2])=[CH2:1]
product: CC1(ON)O[CH2:3][CH2:1]/C1=C\[NH2:2]
bonds: broken C3-H4; formed C1-C3, N2-H4
barrier: 67.2 ± 2.1 kcal/mol
reaction energy: -20.9 ± 0.7 kcal/mol

reactant: C=C(C=N)[C:1](ON)([CH3:2])[O:3]C
product: C=C(C=N)[C:1](ON)=[CH2:2].C[OH:3]
bonds: broken C1-O3, C2-H4; formed O3-H4
barrier: 77.5 ± 0.7 kcal/mol
reaction energy: 19.8 ± 0.7 kcal/mol

reactant: C=[C:1](C=[NH:2])[C:3](OC)(ON)[CH3:4]
product: C=[C:1]=C[NH2:2].CO[C:3](ON)=[CH2:4]
bonds: broken C1-C3, C4-H5; formed N2-H5
barrier: 82.2 ± 0.7 kcal/mol
reaction energy: 42.9 ± 0.7 kcal/mol

---

reactant: C1C[C:4](=[NH:3])ON1.O/[CH:1]=N/[OH:2]
product: O[C@@H:1](N=[O:2])[C@:4]1([NH2:3])CCNO1
bonds: broken O2-H5; formed C1-C4, H5-N3
barrier: 35.1 ± 0.7 kcal/mol
reaction energy: 2.8 ± 0.7 kcal/mol

reactant: N=C1CC[NH:3]O1.O/[CH:1]=[N:2]/O
product: N=C1CC[N:3]([CH:1](O)[NH:2]O)O1
bonds: broken N3-H4; formed C1-N3, N2-H4
barrier: 50.1 ± 0.7 kcal/mol
reaction energy: -11.9 ± 0.7 kcal/mol